Lowest calculated barriers found (gas phase, electronic energies; reactants and products apart; closed-shell steps only; machine-learned potential)

From CC(F)(CO)/C(F)=C/N

| product | barrier (eV) | reaction energy (eV) |
|---|---|---|
| CC(=C\O)/C(F)=C/N.F | 2.31 ± 0.03 | 0.38 ± 0.03 |
| C/C(F)=C(/F)CN.C=O | 2.42 ± 0.03 | 1.25 ± 0.03 |
| C/C(F)=C(\F)CN.C=O | 2.43 ± 0.03 | 1.21 ± 0.03 |
| C[C@@]1(F)CO[C@@H](N)[C@@H]1F | 2.45 ± 0.03 | -0.36 ± 0.03 |
| C[C@@](F)(CO)[C@H](F)[C]N | 2.55 ± 0.03 | 1.23 ± 0.03 |
| C[C@@]1(F)CO[C@]1(F)CN | 3.26 ± 0.03 | 0.09 ± 0.03 |

---

From O=C1SCNC1Cl

| product | barrier (eV) | reaction energy (eV) |
|---|---|---|
| Cl.O=C1C=NCS1 | 1.28 ± 0.02 | 0.35 ± 0.02 |
| C=NC(Cl)C(=O)S | 1.94 ± 0.02 | 0.83 ± 0.02 |
| C=N.S=C1OC1Cl | 3.21 ± 0.02 | 2.91 ± 0.02 |
| OC1=C(Cl)NCS1 | 3.36 ± 0.02 | 0.92 ± 0.02 |
| O=CC(Cl)NC=S | 3.59 ± 0.02 | 0.60 ± 0.02 |

---

From N[C@@H]1CC[C@H](O)[C@]1(N)OO

| product | barrier (eV) | reaction energy (eV) |
|---|---|---|
| N=C1[C@H](N)CC[C@@H]1O.OO | 2.65 ± 0.03 | 0.86 ± 0.03 |
| CC[C@H](O)[C@@](N)(C=N)OO | 4.42 ± 0.03 | 0.60 ± 0.03 |

---

From CC#CSC(F)CO

| product | barrier (eV) | reaction energy (eV) |
|---|---|---|
| CC=C=S.O/C=C/F | 2.23 ± 0.02 | 0.69 ± 0.02 |
| CC=C=S.O/C=C\F | 2.30 ± 0.02 | 0.51 ± 0.02 |
| CC(=C=S)C(F)CO | 2.61 ± 0.09 | -0.57 ± 0.02 |
| C[C@@H]1[C]S[C@H](F)CO1 | 2.76 ± 0.03 | 0.89 ± 0.02 |
| C[C@@H]1[C]S[C@@H](F)CO1 | 2.82 ± 0.02 | 0.86 ± 0.02 |
| CC#CSCC(O)F | 3.15 ± 0.02 | -0.41 ± 0.02 |

---

From CC1CCC=C1CCl

| product | barrier (eV) | reaction energy (eV) |
|---|---|---|
| C=C1C=CCC1C.Cl | 2.45 ± 0.02 | 0.66 ± 0.02 |
| C.ClCC1=CCC=C1 | 3.45 ± 0.02 | 0.76 ± 0.02 |
| C[C@@]12CC[C@@H]1[C@@H]2CCl | 3.48 ± 0.09 | 1.28 ± 0.02 |
| ClC[C@@]12CCC[C@@H]1C2 | 3.71 ± 0.03 | 0.28 ± 0.02 |

---

From C/C(O)=N/C=O.ON1CC2=C1C2

| product | barrier (eV) | reaction energy (eV) |
|---|---|---|
| C[C@@](O)(N=C=O)[C@@]12C[C@@H]1N(O)C2 | 0.89 ± 0.04 | -3.92 ± 0.04 |

---

From CNC(S)C=O.N/C=N/C=O

| product | barrier (eV) | reaction energy (eV) |
|---|---|---|
| CN[C@@H](S)[C@H]1OC=N[C@@H](N)O1 | 0.44 ± 0.03 | -0.43 ± 0.03 |
| CN[C@@H](C=O)S[C@@H](N)/N=C\O | 0.52 ± 0.03 | -0.32 ± 0.03 |
| CNC(C=O)SC=O.N=CN | 0.81 ± 0.03 | 0.13 ± 0.03 |
| CN[C@@H](S)C(=O)[C@H](N)/N=C\O | 1.55 ± 0.04 | -0.55 ± 0.03 |
| CN[C@@H](S)C(=O)[C@@H](N)/N=C\O | 1.67 ± 0.04 | -0.56 ± 0.03 |
| N[C@@H](CN[C@H](S)C=O)/N=C\O | 2.15 ± 0.03 | -0.42 ± 0.03 |

---

From C#C[C@@H](SC)[C@@H](O)Cl

| product | barrier (eV) | reaction energy (eV) |
|---|---|---|
| C#CC(C=O)SC.Cl | 1.60 ± 0.02 | 0.62 ± 0.02 |
| C#C/C(=C\O)SC.Cl | 1.84 ± 0.02 | 0.51 ± 0.02 |
| C=C=CSC.O=CCl | 1.89 ± 0.03 | 0.42 ± 0.02 |
| C=C=CC(O)Cl.C=S | 1.91 ± 0.02 | 1.14 ± 0.02 |
| CS[C@@H]1/C(=C/Cl)[C@@H]1O | 2.65 ± 0.03 | 0.37 ± 0.02 |